Ring closure (ring of 4): 6 computed examples (electronic energies, gas phase; closed-shell steps only; machine-learned potential)

(barrier; kJ/mol)
- C=C=C(Cl)/C(=C\F)OC → C=C1C(Cl)=C(OC)C1F: 148 ± 3
- C=C/C(OCOC)=[O+]/C → COC[O+]1CC=C1OC: 280 ± 2
- C=C=N/C=C/COC → C=C1N=CC1COC: 167 ± 2
- C/C(CS)=C(F)/C(Br)=C/Cl → C[C@@]1(CS)C(F)=C(Br)[C@@H]1Cl: 156 ± 3
- C=C1C=CCCCO1 → C1=C2CC1CCCO2: 269 ± 1
- C=C/C=C(\O)[SiH2]CCCl → OC1([SiH2]CCCl)C=CC1: 264 ± 3